Easiest reactions found, calculated (electronic energies, gas phase; products apart, ions in contact)

From C/C(Cl)=N/NCC(C)(C)N

| product | barrier (kJ/mol) | reaction energy (kJ/mol) |
|---|---|---|
| C=C=NNCC(C)(C)N.Cl | 208 ± 3 | 149 ± 3 |

From CC1=C([SiH3])ON(CBr)CC1

| product | barrier (kJ/mol) | reaction energy (kJ/mol) |
|---|---|---|
| CC(CC/N=C\Br)C(=O)[SiH3] | 139 ± 3 | -113 ± 3 |
| CC1(C(=O)[SiH3])CCN1CBr | 149 ± 9 | -68 ± 3 |
| CC(C/C=N\CBr)C(=O)[SiH3] | 203 ± 3 | -93 ± 3 |
| C=C/C(C)=C(/[SiH3])ONCBr | 323 ± 3 | 67 ± 3 |

From C=CC(N)CC(=C)/C(F)=C\F

| product | barrier (kJ/mol) | reaction energy (kJ/mol) |
|---|---|---|
| C=C(CC/C=C/N)/C(F)=C\F | 182 ± 3 | -16 ± 3 |
| C=C1C[C@H](N)[C@H]2C[C@@H](F)[C@@]12F | 184 ± 9 | -95 ± 3 |
| N[C@H]1CC2=C(F)[C@@H](F)C[C@H]1C2 | 188 ± 3 | -45 ± 3 |
| N[C@H]1C[C@@]2(/C(F)=C\F)CC[C@@H]12 | 200 ± 9 | 31 ± 3 |

From CC(=O)OC(C)B(O)O

| product | barrier (kJ/mol) | reaction energy (kJ/mol) |
|---|---|---|
| C=CB(O)O.CC(=O)O | 196 ± 3 | 65 ± 3 |
| C[C@H]1O[C@](C)(O)OB1O | 211 ± 3 | 49 ± 3 |
| CC(=O)OB(O)C(C)O | 247 ± 3 | 35 ± 3 |
| C=C(O)OC(C)B(O)O | 317 ± 3 | 124 ± 3 |
| C=C=O.CC(O)B(O)O | 333 ± 3 | 167 ± 3 |

From CC(=[OH+])CC#N

| product | barrier (kJ/mol) | reaction energy (kJ/mol) |
|---|---|---|
| CC(=O)CC#[NH+] | 81 ± 2 | -14 ± 2 |
| C=C(O)CC#[NH+] | 225 ± 2 | 22 ± 2 |
| C/C(O)=C/C#[NH+] | 276 ± 2 | -47 ± 2 |
| C=C([OH2+])CC#N | 306 ± 2 | 105 ± 2 |

From CCCC=[OH+]

| product | barrier (kJ/mol) | reaction energy (kJ/mol) |
|---|---|---|
| CCC(C)=[OH+] | 187 ± 1 | -69 ± 1 |
| C=C.C=C[OH2+] | 193 ± 1 | 147 ± 1 |
| CCC1C[OH+]1 | 209 ± 1 | 77 ± 1 |
| C=C[OH+]CC | 225 ± 1 | 80 ± 1 |
| [OH2+]C1CCC1 | 256 ± 1 | 60 ± 1 |